Computed reactions, easiest found (gas phase, no zero-point energy; products apart)

C[C@H](C[C@@H](C)S)/C(N)=C\O
1. C[C@@H]1C[C@@H](C)[C@@](N)(CO)S1; Ea = 160 ± 3 kJ/mol   ΔE = -87 ± 3 kJ/mol
2. C/C=C(\N)C=O.CC(C)S; Ea = 262 ± 3 kJ/mol   ΔE = 16 ± 3 kJ/mol
3. C[C@H](C[C@@H](C)S)C(=[NH2+])C[O-]; Ea = 271 ± 3 kJ/mol   ΔE = 176 ± 3 kJ/mol
4. C/C=C/C(C)/C(N)=C\O.S; Ea = 280 ± 3 kJ/mol   ΔE = 87 ± 3 kJ/mol
5. CC(C)/C(N)=C\O.CC=S; Ea = 338 ± 3 kJ/mol   ΔE = 96 ± 3 kJ/mol
6. C/C(CC(C)S)=C(/[NH3+])[CH-]O; Ea = 343 ± 3 kJ/mol   ΔE = 244 ± 3 kJ/mol
7. CC(CCCS)/C(N)=C\O; Ea = 395 ± 3 kJ/mol   ΔE = 14 ± 3 kJ/mol

C=CN1COC1Br
1. C=CN=C.O=CBr; Ea = 144 ± 2 kJ/mol   ΔE = -3 ± 2 kJ/mol
2. C=C/N=C\Br.C=O; Ea = 181 ± 2 kJ/mol   ΔE = 19 ± 2 kJ/mol
3. C=C/N=C/OCBr; Ea = 196 ± 2 kJ/mol   ΔE = -64 ± 2 kJ/mol
4. C=CN(C=O)CBr; Ea = 204 ± 2 kJ/mol   ΔE = -142 ± 2 kJ/mol
5. C=C/N=C/Br.C=O; Ea = 232 ± 9 kJ/mol   ΔE = 32 ± 2 kJ/mol
6. BrC1CC=NCO1; Ea = 279 ± 9 kJ/mol   ΔE = -122 ± 2 kJ/mol

CC/C=C(\C)C=C=NN
1. CCC1C(C)=C/C1=N\N; Ea = 146 ± 3 kJ/mol   ΔE = -27 ± 3 kJ/mol
2. CC/C=C(C)/C=C\N=N; Ea = 259 ± 3 kJ/mol   ΔE = -31 ± 3 kJ/mol
3. CCC/C(C)=C\[C]N=N; Ea = 261 ± 3 kJ/mol   ΔE = 31 ± 3 kJ/mol
4. C/C=C/C(C)=C\C=N\N; Ea = 265 ± 3 kJ/mol   ΔE = -70 ± 3 kJ/mol
5. C/C=C/C(C)=C\[C]NN; Ea = 278 ± 3 kJ/mol   ΔE = 96 ± 3 kJ/mol